Calculated reactions (electronic energies, gas phase; relative to separate molecules; ±0.8 kcal/mol)

reaction, barrier (kcal/mol)
C=[N+](C)[O-].N#CCC1CCC1 -> CN1CN=C(CC2CCC2)O1 | 16.1
C=[N+](C)[O-].CC(=O)NCC#N -> CC(=O)NCC1=NCN(C)O1 | 11.0
C=[N+](C)[O-].CC(=O)NCC#N -> C=[N+](C)OCC#N.CC(=N)[O-] | 86.0